Hydrogen shift, calculated (gas phase, electronic energies; closed-shell steps only)

(barrier, reaction energy; kcal/mol)
CCC1(C)OCCBS1 → CCC1(C)[O+]=CC[BH2-]S1: 40 ± 1, 34 ± 1
BC1CNC(=O)C1 → [BH2-]=C1C[NH2+]C(=O)C1: 62 ± 1, 46 ± 1
CC1=NC/C(=C\CN)SC1=S → CC1=C([S-])[SH+]/C(=C/CN)C=N1: 64 ± 1, 42 ± 1
FC1=CSCN1 → F[C-]1CSC=[NH+]1: 65 ± 1, 32 ± 1
CC1C=C(Br)OC1 → CC1[CH-][O+]=C(Br)C1: 69 ± 1, 45 ± 2
CC1(C)NCCC1F → CC1(C)[NH2+]C[CH-]C1F: 70 ± 1, 61 ± 1
C[C@@]12CO[C@]1(C)CC(=S)N2 → C[C@@]12CO[C@]1(C)C=C([S-])[NH2+]2: 81 ± 1, 33 ± 1
CC1C=C(Br)OC1 → CC1=C[C-](Br)[OH+]C1: 85 ± 1, 68 ± 1
C=NC1(C)CCC(=C)N1CCl → C=NC1(C)CC=C([CH2-])[NH+]1CCl: 88 ± 1, 64 ± 1